Isomers, calculated energies in kJ/mol (electronic energies, gas phase; best shapes found; machine-learned potential, ±3 kJ/mol)

isomer,energy
CCC(C)(CF)OC=O,0
C[C@@]1(CF)CC[C@H](O)O1,4
CC(O)(CF)CCC=O,33
CC[C@@](C)(O)[C@@H](F)C=O,37
CC(O)(CF)C/C=C\O,56

isomer,energy
CC(=O)CN1CC(=O)C1,0
CC(=O)CN1CC1C=O,24
CC(=O)CN=C1COC1,48
CC(=O)CN1CC12CO2,145
CC(=O)CN1C=C1CO,237
[CH2-]/[N+](CC(C)=O)=C1\CO1,262

isomer,energy
COC(=N)CF,0
COC1(F)CN1,96
CO/C(C)=N\F,183
C=C(NF)OC,247
C=C([N-]F)[OH+]C,484

isomer,energy
C/C=C(\C=S)C(C)(Cl)C=O,0
C[C@@H]1SC=C1[C@@](C)(Cl)C=O,1
C=C/C(=C\S)C(C)(Cl)C=O,16
C[C@@H]1O[C@@H]2SC=C1[C@]2(C)Cl,155
C[C@@H]1O[C@@H]2SC=C1[C@@]2(C)Cl,163

isomer,energy
CC1CSC1=S,0
C=C(C)C(=S)S,23
CC1=C(S)SC1,51
CC(=C=S)CS,67

isomer,energy
CC1=CN=CC(S)O1,0
C=C1O[C@@H]2CN[C@H]1S2,11
C=C1C=NCC(S)O1,18
CC(=O)/C=N\C=C\S,27
CC(=O)/C=N\CC=S,48
C=C(O)/C=N\CC=S,86